Loss of water, calculated (gas phase, no zero-point energy; products apart; closed-shell steps only)

reaction energy, barrier in kcal/mol
CCC(O)(CF)CCl>>CC/C(=C\Cl)CF.O  16.4 ± 0.6  75.6 ± 0.6
CCC(C)(C)CO>>CC1(C)CCC1.O  14.8 ± 0.3  105.3 ± 2.0
CC(C)=NP(N)O>>C=C(C)/N=P/N.O  34.4 ± 0.5  51.5 ± 0.5
CCC(C)(C)O>>C=C(C)CC.O  15.1 ± 0.2  68.5 ± 0.3
C/C(=N\N)C(N)(O)C#N>>C/C(=N\N)C(=N)C#N.O  9.9 ± 0.6  55.8 ± 0.6
C=C(O)[C@@H](/C=C\O)[C@@H](C)CO>>C=C=C(/C=C\O)C(C)CO.O  29.6 ± 0.4  89.8 ± 0.4
C=C(C)/C(CO)=N/O>>C=C(C)C(=C)N=O.O  28.5 ± 0.6  49.5 ± 0.6
CC(O)(Cl)NN>>C/C(Cl)=N\N.O  14.6 ± 0.4  69.3 ± 0.5
CNC(C)CP(O)OC>>CNC(C)/C=P/OC.O  43.3 ± 0.6  73.4 ± 0.7
N/N=C/[C@@H](O)[C@@H]1CCO1>>N/N=C/C=C1/CCO1.O  6.6 ± 0.6  79.8 ± 0.6
CC[C@@H](C)[C@@H](C)C(C)(C)O>>CCC(C)C(C)=C(C)C.O  11.8 ± 0.4  68.4 ± 0.4
CO/C=C\[C@@H](F)[C@@H](N)O>>CO/C=C\C(F)C=N.O  15.4 ± 0.6  58.2 ± 0.7
N[C@@H]1O[SiH2][C@H]([C@@H]2NS2)[C@H]1O>>N[C@H]1C=C([C@@H]2NS2)[SiH2]O1.O  12.7 ± 0.7  66.4 ± 0.7
N[C@@](Cl)(Br)[C@H](F)NCCO>>C=CN[C@@H](F)[C@](N)(Cl)Br.O  10.1 ± 0.7  81.1 ± 0.7
CBCC(O)Cl>>CB/C=C/Cl.O  12.2 ± 0.4  59.5 ± 0.4